Calculated start, saddle point and product (electronic energies, gas phase; machine-learned potential, ±3 kJ/mol)

C#CC(=S)/C=C(C)/N=C/S → C#CC(=S)/C=C(\C)NC=S ([1,3] hydrogen shift)

Reactant (Å):
C -0.1 1.0 -3.5
C 0.5 1.0 -2.5
C 1.3 1.0 -1.3
S 2.7 1.9 -1.4
C 1.0 0.4 -0.1
C -0.1 -0.3 0.2
C -1.4 -0.6 -0.5
N -0.2 -1.0 1.5
C 0.1 -0.3 2.5
S 0.1 -1.0 4.1
H -0.7 1.0 -4.4
H 1.8 0.4 0.6
H -1.4 -1.6 -0.8
H -1.4 -0.0 -1.5
H -2.2 -0.3 0.1
H 0.3 0.8 2.5
H -0.1 -2.2 3.7

Transition state (Å), 122 kJ/mol above it:
C -0.2 0.6 -3.5
C 0.4 0.9 -2.5
C 1.2 1.1 -1.3
S 2.4 2.2 -1.5
C 0.9 0.5 -0.1
C -0.1 -0.2 0.4
C -1.4 -0.6 -0.4
N -0.2 -0.7 1.7
C 0.4 -0.2 2.7
S 0.2 -1.2 4.0
H -0.7 0.5 -4.5
H 1.7 0.7 0.7
H -1.5 -1.7 -0.3
H -1.3 -0.4 -1.5
H -2.2 -0.2 0.0
H 0.8 0.8 2.7
H -0.4 -1.7 2.6

Product (Å), at -39 kJ/mol:
C -0.6 1.3 -3.2
C 0.2 1.2 -2.3
C 1.1 1.2 -1.2
S 2.5 2.1 -1.5
C 0.9 0.5 0.0
C -0.0 -0.4 0.3
C -1.0 -1.0 -0.6
N -0.1 -0.9 1.7
C 0.4 -0.3 2.8
S 0.3 -1.0 4.3
H -1.3 1.3 -4.0
H 1.7 0.7 0.8
H -1.1 -2.1 -0.3
H -0.8 -0.9 -1.6
H -2.0 -0.6 -0.4
H 0.8 0.7 2.6
H -0.6 -1.7 1.8

Bond lengths, start to saddle to product (Å; atoms in order): S10–H17 1.34, 1.66, 2.73; N8–H17 2.56, 1.40, 1.01


C=CC(Br)C(S)=C=O → O=C1C[C@@H]2[C@@H](Br)[C@]12S

Reactant (Å):
C 0.9 -0.5 -2.0
C 1.0 -0.3 -0.7
C -0.2 -0.7 0.2
Br 0.4 -2.2 1.4
C -0.6 0.5 1.1
S -2.0 0.4 2.2
C 0.0 1.6 1.1
O 0.6 2.6 1.1
H 1.8 -0.2 -2.6
H 0.0 -0.8 -2.5
H 1.9 0.0 -0.2
H -1.0 -1.1 -0.3
H -3.0 0.7 1.3

Transition state (Å), 118 kJ/mol above it:
C 0.8 0.5 -1.4
C 1.0 -0.6 -0.5
C -0.3 -1.1 0.1
Br -0.1 -2.5 1.3
C -0.6 0.3 0.7
S -1.5 0.5 2.1
C 0.1 1.3 0.1
O 0.3 2.5 0.2
H 1.7 1.1 -1.7
H 0.0 0.5 -2.1
H 1.9 -0.8 0.0
H -1.0 -1.4 -0.6
H -2.6 -0.2 1.8

Product (Å), at 28 kJ/mol:
C 0.8 0.6 -1.2
C 0.9 -0.5 -0.2
C -0.4 -1.1 -0.1
Br -0.6 -2.7 1.0
C -0.3 0.2 0.7
S -0.5 0.4 2.4
C -0.3 1.3 -0.4
O -0.9 2.3 -0.4
H 1.7 1.3 -1.2
H 0.5 0.3 -2.2
H 1.8 -0.9 0.3
H -1.1 -1.2 -0.9
H -1.7 -0.1 2.5

Bond lengths, start to saddle to product (Å; atoms in order): C1–C7 3.83, 1.82, 1.54; C2–C5 2.50, 2.18, 1.56


C=NC(F)=C=C(S)OC → C=[NH+]C(F)=C=C([S-])OC ([1,5] hydrogen shift)

Reactant (Å):
C 0.5 1.5 3.3
N 0.1 1.2 2.1
C 0.8 0.4 1.3
F 2.0 -0.1 1.8
C 0.5 -0.0 0.1
C 0.2 -0.4 -1.1
S 0.6 0.6 -2.5
O -0.4 -1.6 -1.3
C -1.4 -1.6 -2.3
H -0.1 2.1 3.9
H 1.4 1.1 3.7
H 1.0 1.6 -1.8
H -1.9 -2.6 -2.3
H -1.0 -1.4 -3.3
H -2.2 -0.9 -2.1

Transition state (Å), 74 kJ/mol above it:
C 0.7 2.0 2.2
N 0.6 1.1 1.3
C 1.2 -0.1 1.3
F 2.1 -0.3 2.2
C 1.0 -1.0 0.3
C 0.2 -0.8 -0.8
S 0.1 0.8 -1.5
O -0.7 -1.8 -1.1
C -1.6 -1.6 -2.1
H 0.3 3.0 2.0
H 1.3 1.8 3.1
H 0.2 1.3 -0.0
H -2.1 -2.5 -2.2
H -1.1 -1.3 -3.1
H -2.3 -0.8 -1.9

Product (Å), at 47 kJ/mol:
C 0.7 1.9 2.2
N 0.6 1.0 1.3
C 1.3 -0.2 1.2
F 2.1 -0.3 2.2
C 1.2 -1.0 0.1
C 0.2 -0.7 -0.9
S 0.3 0.7 -1.8
O -0.6 -1.7 -1.1
C -1.6 -1.5 -2.1
H 0.1 2.8 2.1
H 1.3 1.7 3.1
H 0.1 1.3 0.4
H -2.2 -2.4 -2.1
H -1.1 -1.4 -3.1
H -2.3 -0.7 -1.9

Bond lengths, start to saddle to product (Å; atoms in order): S7–H12 1.34, 1.61, 2.29; N2–H12 4.10, 1.34, 1.04